Calculated relative energies of isomers, kcal/mol (gas phase, no zero-point energy; best shapes found; ±0.6 kcal/mol)

C=CSNC(C)=O  0.0
C=C(SN)C(C)=O  8.3
C/C([O-])=C(/C)[S+]=N  20.5
C=C(O)C(=C)SN  20.6
C=C1SNC1(C)O  22.5

CC1CC(P)=COC1=O  0.0
CCC1C(=O)OC=C1P  1.1
CC1CC(=P)COC1=O  3.2
CC1=C(O)OC=C(P)C1  17.7
CC(C=O)/C=C(/P)C=O  23.0
CC(=C=O)CC(P)C=O  25.0